[R]CO[SiH3] (loss of hydrogen): computed barriers for 7 substituents R (electronic energies, gas phase; products apart; closed-shell steps only; lowest routes found; ±0.3 kcal/mol)

R = fluoro: FCO[SiH3] → FC1O[SiH2]1.[H][H]

| R | barrier relative to R = H (kcal/mol) | reaction energy (kcal/mol) |
|---|---|---|
| trimethylsilyl | -5.3 | +42.9 |
| silyl | -4.8 | +43.0 |
| aminomethyl | -3.0 | +47.4 |
| methyl | -0.5 | +47.4 |
| chloro | -0.3 | +49.3 |
| H | 0.0 | +47.5 |
| fluoro | +2.7 | +51.8 |
(R = H: 87.8 kcal/mol)